Calculated reaction energies (gas phase, no zero-point energy; products apart; closed-shell steps only)

Reactions of C/N=C(/C)N(CO)CCl

| product | reaction energy (kcal/mol) |
|---|---|
| C=O.CN/C(C)=N/CCl | 11.8 ± 0.6 |
| C/N=C(/C)Cl.C=NCO | 18.6 ± 0.6 |
| C/N=C(/C)NCCl.C=O | 16.5 ± 0.6 |
| C=N/C(C)=N/CO.CCl | 19.1 ± 0.6 |

Reactions of C=C(Cl)N1C[C@@H](PC)[C@H]1C

| product | reaction energy (kcal/mol) |
|---|---|
| C=CC(C/N=C(\C)Cl)PC | -9.1 ± 0.7 |

Reactions of C#CC(=C)C(Cl)OC

| product | reaction energy (kcal/mol) |
|---|---|
| C#C/C(C)=C/Cl.C=O | 10.5 ± 0.6 |
| C#C/C(C)=C\Cl.C=O | 10.8 ± 0.6 |
| C=C1COC(Cl)C1=C | -32.4 ± 0.6 |
| C=C=C=CC.O=CCl | 7.7 ± 0.6 |

Reactions of CN1[C@@H]2OCO[C@@]21C#N

| product | reaction energy (kcal/mol) |
|---|---|
| C=NC1OCOC1=C=N | 12.6 ± 0.7 |
| C=N[C@@H]1OCO[C@H]1C#N | -17.3 ± 0.6 |
| C=NC1(C#N)COCO1 | -15.4 ± 0.6 |
| C=N[C@@H]1OCO[C@@H]1C#N | -16.2 ± 0.6 |

Reactions of C[C@@H]1POC[C@@H]1N

| product | reaction energy (kcal/mol) |
|---|---|
| CC1C=COP1.N | 11.4 ± 0.5 |
| CC(=P)C(N)CO | 26.4 ± 0.5 |
| C/C=C/COPN | 1.3 ± 0.5 |
| C=C(N)C(C)PO | -0.2 ± 0.5 |
| C[C@H](P)[C@@H](N)C=O | 17.5 ± 0.5 |
| CCC(=N)COP | 13.9 ± 0.5 |
| CCPOCC=N | 15.0 ± 0.5 |
| COPC(C)C=N | 16.2 ± 0.5 |

Reactions of CC(C)=C(C)C(C)(C)C

| product | reaction energy (kcal/mol) |
|---|---|
| C=C(C)C(=C)C(C)(C)C.[H][H] | 30.4 ± 0.4 |
| C=C(C(C)C)C(C)(C)C | -4.6 ± 0.4 |

Reactions of CC1=C[C@@H](C)[C@H](Cl)O1

| product | reaction energy (kcal/mol) |
|---|---|
| Cc1coc(C)c1.Cl | 3.1 ± 0.6 |
| CC(=O)[C@H]1[C@@H](C)[C@@H]1Cl | 8.3 ± 0.6 |
| C/C(Cl)=C/C(C)C=O | 6.4 ± 0.6 |
| C=C=C[C@@H](C)[C@@H](O)Cl | 27.7 ± 0.6 |

Reactions of C/C=N\[C@@H](O)[C@@H](O)C#CNC

| product | reaction energy (kcal/mol) |
|---|---|
| C/C=N\C(O)C=C=C=NC.O | 13.5 ± 0.8 |
| C#CNC.C/C=N\C(O)C=O | 19.4 ± 0.8 |
| C#C[C]NC.C/C=N\C=O.O | 48.1 ± 0.8 |

Reactions of C=CC(=C=CCl)OCC

| product | reaction energy (kcal/mol) |
|---|---|
| CCOC1=CC/C1=C/Cl | -6.8 ± 0.6 |
| C#C/C(=C\CCl)OCC | 2.2 ± 0.6 |
| C=C.C=CC(=O)/C=C/Cl | -4.1 ± 0.6 |
| C/C=C(\C#CCl)OCC | 6.5 ± 0.6 |
| C=CC#CCCl.CC=O | 9.1 ± 0.6 |

Reactions of CCCC=C=NP(C)F

| product | reaction energy (kcal/mol) |
|---|---|
| C=PF.CCCCC#N | 10.4 ± 0.6 |
| CP(F)N1[C@@H]2CCC[C@@H]21 | -5.4 ± 0.6 |
| C=PN=C=CCCC.F | 44.7 ± 0.6 |
| CCCC#CNP(C)F | 9.4 ± 0.6 |

Reactions of CCC1=C(C=O)CNC1N

| product | reaction energy (kcal/mol) |
|---|---|
| CCC1C(=[NH2+])NC/C1=C\[O-] | 23.8 ± 0.7 |
| NC1NC/C(=C/O)C12CC2 | 21.1 ± 0.7 |
| CC/C=C(\C=O)CNC=N | 6.7 ± 0.7 |
| CC[C@@]12N[C@@H]1NC[C@H]2C=O | 15.1 ± 0.7 |
| CC/C(C=N)=C(\C=O)CN | 13.5 ± 0.7 |
| C/C=C1/[C@@H](C=O)CN[C@@H]1N | 6.6 ± 0.7 |
| CC[C@@]12[C@@H](C=O)CN1[C@@H]2N | 35.0 ± 0.7 |

Reactions of CC1=C[C@@H](NCO)[C@@H]1C

| product | reaction energy (kcal/mol) |
|---|---|
| C/C=C(C)/C=C/NCO | -12.2 ± 0.6 |
| C=O.CC1=C[C@@H](N)[C@@H]1C | 17.2 ± 0.6 |
| C=N[C@@H]1C=C(C)[C@H]1C.O | 11.3 ± 0.6 |
| C[C@@H]1[C@H](C)[C@H]2OCN[C@@H]12 | -12.5 ± 0.6 |
| C[C@H]1[C@H]2C[C@]1(C)[C@H](O)N2 | -14.0 ± 0.6 |